Computed reactions, easiest found (gas phase, no zero-point energy; relative to separate molecules; products apart, ions in contact; closed-shell steps only; from a machine-learned potential)

# COP(N)C#CCO
* C=O.NP=C=CCO, barrier 213 ± 2 kJ/mol, energy change 135 ± 2 kJ/mol  (loss of formaldehyde)
* CO.NP=C=C=CO, barrier 257 ± 2 kJ/mol, energy change 164 ± 2 kJ/mol  (loss of methanol)
* C#CCO.COP=N, barrier 282 ± 2 kJ/mol, energy change 98 ± 2 kJ/mol
* C=C=C(O)P(N)OC, barrier 299 ± 2 kJ/mol, energy change 1 ± 2 kJ/mol  ([1,3] shift of a group)
* COP(N)/C=C1\CO1, barrier 322 ± 2 kJ/mol, energy change 27 ± 2 kJ/mol
* C#CP(N)OC.C=O, barrier 350 ± 2 kJ/mol, energy change 93 ± 2 kJ/mol  (loss of formaldehyde)
# CC1=CC(=S)OCN1
* C=N/C(C)=C\C(=O)S, barrier 182 ± 2 kJ/mol, energy change 48 ± 2 kJ/mol
* C=O.CC(=N)C=C=S, barrier 224 ± 2 kJ/mol, energy change 179 ± 2 kJ/mol  (retro-[4+2] cycloaddition)
* CC1=C=C(S)OCN1, barrier 276 ± 2 kJ/mol, energy change 227 ± 2 kJ/mol  ([1,3] hydrogen shift)
* C/C(C=C=S)=N/CO, barrier 279 ± 2 kJ/mol, energy change 112 ± 2 kJ/mol
# CCS[SiH2]C(C)N
* CCS[SiH](N)CC, barrier 265 ± 2 kJ/mol, energy change -138 ± 2 kJ/mol
* C=C.CC(N)[SiH2]S, barrier 288 ± 2 kJ/mol, energy change 97 ± 2 kJ/mol  (loss of ethylene)
* C=C[SiH2]SCC.N, barrier 292 ± 2 kJ/mol, energy change 58 ± 2 kJ/mol  (loss of ammonia)
* CCS[Si@H]1N[C@@H]1C.[H][H], barrier 316 ± 2 kJ/mol, energy change 133 ± 2 kJ/mol  (loss of hydrogen)
* CC.CC(N)[SiH]=S, barrier 330 ± 9 kJ/mol, energy change 58 ± 2 kJ/mol  (loss of ethane)
* CC(N)[SiH3].CC=S, barrier 331 ± 2 kJ/mol, energy change 192 ± 2 kJ/mol
* C.CCS[SiH2]C=N, barrier 337 ± 9 kJ/mol, energy change 81 ± 2 kJ/mol  (loss of methane)
# C[C@@H]1C[C@H](Br)C1
* Br.CC1C=CC1, barrier 242 ± 2 kJ/mol, energy change 113 ± 2 kJ/mol  (loss of hydrogen bromide)
* C=CBr.C=CC, barrier 290 ± 9 kJ/mol, energy change 108 ± 2 kJ/mol  (retro-[2+2] cycloaddition)
* C=C(Br)CCC, barrier 342 ± 9 kJ/mol, energy change -9 ± 2 kJ/mol
# OC1CC(=C=CP)O1
* O=CCC(=O)/C=C\P, barrier 166 ± 2 kJ/mol, energy change -156 ± 2 kJ/mol
* O=CCC(=O)/C=C/P, barrier 169 ± 2 kJ/mol, energy change -152 ± 2 kJ/mol
* O=CCC(O)=C=CP, barrier 182 ± 2 kJ/mol, energy change -51 ± 2 kJ/mol
* OC(O)CC#CC=P, barrier 232 ± 3 kJ/mol, energy change -54 ± 2 kJ/mol
# C=C(O)/C=C/O.O=C=C1CC1P
* O=C(/C=C/O)CC(=O)[C@H]1C[C@H]1P, barrier 70 ± 4 kJ/mol, energy change -209 ± 4 kJ/mol  (addition)
# NC1=CCC=C1.PNCC=S
* NC1=CC=C[C@H]1[C@H](S)CNP, barrier 92 ± 3 kJ/mol, energy change -103 ± 3 kJ/mol  (addition)
* NC1=CC(PNCC=S)CC1, barrier 108 ± 9 kJ/mol, energy change -104 ± 3 kJ/mol  (addition)
* NC1=CC(N(P)CC=S)CC1, barrier 157 ± 3 kJ/mol, energy change -66 ± 3 kJ/mol  (addition)
* NC1=CCC[C@H]1S[C@H]1CN1P, barrier 197 ± 3 kJ/mol, energy change -38 ± 3 kJ/mol
* N[C@H]1C=CC[C@@H]1N(P)CC=S, barrier 303 ± 3 kJ/mol, energy change -30 ± 3 kJ/mol  (addition)
# C/C(N)=C(\C)N.N#CO
* C/C(N)=C(\C)N.N=C=O, barrier -49 ± 3 kJ/mol, energy change -103 ± 3 kJ/mol  (hydrogen shift, carried by another molecule)
* CC(=N)C(C)(N)C(=N)O, barrier 73 ± 3 kJ/mol, energy change -123 ± 3 kJ/mol  (addition)
* CC(=N)C(C)(N)/N=C/O, barrier 172 ± 3 kJ/mol, energy change -107 ± 3 kJ/mol  (addition)
# C=C[C@H]1OC[C@H]2P[C@@H]12
* C1O[C@H]2[C@@H]3P[C@H]2C[C@H]13, barrier 285 ± 9 kJ/mol, energy change -44 ± 2 kJ/mol
# C[C@]1(O)[C@H](ON)C12N=NN=N2
* C[C@@]1(O)[C-]([N+]#N)[C@H]1ON.N#N, barrier 42 ± 3 kJ/mol, energy change -97 ± 3 kJ/mol  (retro-[3+2] cycloaddition)
# SCC1(Br)CC1.[C]1C=NC=C=N1
* C1=CN=CC=[N+]=1.[S-]CC1(Br)CC1, barrier 34 ± 9 kJ/mol, energy change -89 ± 9 kJ/mol  (hydrogen transfer between molecules)
* [S-]CC1(Br)CC1.c1cncc[n+]#1, barrier 42 ± 9 kJ/mol, energy change -88 ± 9 kJ/mol  (hydrogen transfer between molecules)
* SC[C@]1(Br)C[C@@H]1C1=N[C]CN=C1, barrier 287 ± 9 kJ/mol, energy change -119 ± 9 kJ/mol  (addition)
# C=C1C[C@H]2CN(C)S[C@@H]12
* C=C1C[C@@H](/C=N\C)[C@H]1S, barrier 259 ± 9 kJ/mol, energy change 19 ± 3 kJ/mol
* C=C1CC2C[NH+](C)S[C-]12, barrier 325 ± 3 kJ/mol, energy change 292 ± 3 kJ/mol  (hydrogen shift)
* C1CN2C[C@@H]3C[C@@H]1[C@@H]3S2, barrier 457 ± 3 kJ/mol, energy change 233 ± 3 kJ/mol